Isomers by computed energy, kJ/mol (gas phase, electronic energies; best shapes found; ±3 kJ/mol)

CCC1(CN)CBONC1 < C=NOBCC(CC)CN < BCC(CC)(CN)CN=O
0, 45, 273

NB1CCC(O)(CF)O1 < OC1(CF)CCBNO1 < O=C(CF)CCBNO < ONBC/C=C(/O)CF < ONBC/C=C(\O)CF
0, 335, 370, 410, 411